Isomers by computed energy, kcal/mol (gas phase, electronic energies; best shapes found; ±0.5 kcal/mol)

| isomer | energy |
|---|---|
| COC(OC)OC(C)=O | 0 |
| C=C(O)OC(OC)OC | 25 |
| C=C(OC)OC(O)OC | 25 |